Isomers by computed energy, kcal/mol (gas phase, no zero-point energy; best shapes found; machine-learned potential, ±0.8 kcal/mol)

CC1=C(Cl)C(=[NH2+])[BH-](O)C1  0.0
CC1=C(Cl)C(=N)[OH+][BH2-]C1  31.2
CC1=C[BH2-][OH+]C(N)=C1Cl  43.0
C/C(=C/[BH2-][OH2+])C(Cl)=C=N  62.5

CSC(=O)Cc1ccc(C#N)cc1  0.0
CSC(=O)/C=C1\C=CC(C#N)=CC1  28.5
N#CC1=CCC2=CC1CSC(=O)C2  43.1

COC(C)SC(C)=O  0.0
COCCSC(C)=O  3.1
COCCOC(C)=S  16.2
C=C(O)SCCOC  25.3

CCSC(=O)[BH2-][NH2+]C#CC=P  0.0
CCSC1(O)[BH2-][NH2+]C2=C1C=P2  16.8
CCSC(=O)[BH2-][NH2+]C1=C2C=[PH]21  30.7

CC1=C(F)C2(C)CC2=C1C  0.0
C=C1C=C=C(C)[C@H](C)[C@H]1F  1.2
CC1=C(C)[C@@H](F)[C@]2(C)C=C12  16.0
CC1=CC/1=C(C)/C(C)=C/F  16.4

CS(=O)CC(=O)SCc1ccco1  0.0
CS(=O)/C=C(\O)SCc1ccco1  10.1
C[S+](O)/C=C(\[O-])SCc1ccco1  12.4
C=C1C=CC(SC(=O)CS(C)=O)O1  13.2
C[S+](O)/C=C(/[O-])SCc1ccco1  16.7
C[S+]1C=C([O-])SCC2(CC=CO2)O1  25.3
C=C1OC=CC1OC(=S)CS(C)=O  27.8
[CH2-][S+](O)CC(=O)SCc1ccco1  27.8